Loss of methanol: 12 computed examples (gas phase, electronic energies; products apart; closed-shell steps only; machine-learned potential)

(barrier, reaction energy; kJ/mol)
- CO[C@@H](N)[C@](O)(F)/C(Cl)=N/O → CO.N=CC(O)(F)/C(Cl)=N/O: 262 ± 3, +83 ± 3
- CO/C=N\O → C#[N+][O-].CO: 224 ± 1, +117 ± 1
- COC(C)(O)C(=O)NN → CC(=O)C(=O)NN.CO: 188 ± 3, +56 ± 3
- C=C(S)C(S)OC → C=C(S)C=S.CO: 152 ± 2, +43 ± 2
- CON(/N=C\S)ON → CO.NO/N=N\C=S: 106 ± 2, -55 ± 2
- CCSN(S)OC → CCSN=S.CO: 127 ± 2, -68 ± 9
- OCC1(O)C=CCC1 → CO.OC1=CC=CC1: 312 ± 1, +92 ± 1
- CSC(C)C(=S)N(O)CO → CO.CSC(C)C(=S)N=O: 536 ± 3, +189 ± 9
- CCNOC([SiH3])(CC)OC → CCNOC(=[SiH2])CC.CO: 291 ± 3, +156 ± 3
- CO/C(N)=C(/C)F → CC(F)=C=N.CO: 253 ± 2, +126 ± 2
- OCOCCF → CO.O=CCF: 334 ± 2, +64 ± 2
- COC(C)(O)N(C)CN → C=C(O)N(C)CN.CO: 291 ± 3, +88 ± 3